Calculated reactions and barriers (electronic energies, gas phase; reactants and products apart; closed-shell steps only; from a machine-learned potential)

reactant: C/N=C/[C@H:1]([OH:2])[C@@H:3](C)BN
product: C/N=C/[CH:1]=[C:3](/C)BN.[OH2:2]
bonds: broken C1–O2, C3–H4; formed O2–H4
barrier: 270 ± 3 kJ/mol
reaction energy: 33 ± 3 kJ/mol

reactant: C[C@@H](B[NH2:3])[C@@H](O)/[CH:2]=[N:1]/C
product: C[C@H]1B[NH:3][C@H:2]([NH:1]C)[C@@H]1O
bonds: broken N3–H4; formed N1–H4, C2–N3
barrier: 358 ± 3 kJ/mol
reaction energy: -20 ± 3 kJ/mol

reactant: COC[C:3](N)([CH2:2]/C=[CH:1]\C)[CH2:4]N
product: COC/[C:3](N)=[CH:4]\N.C[CH2:1]C=[CH2:2]
bonds: broken C2–C3, C4–H5; formed C1–H5
barrier: 261 ± 3 kJ/mol
reaction energy: 97 ± 3 kJ/mol

reactant: C/C=C\C[C:1](N)(COC)[CH2:2][NH2:3]
product: C/C=C\C[CH:1](N)COC.[CH2:2]=[NH:3]
bonds: broken C1–C2, N3–H4; formed C1–H4
barrier: 429 ± 3 kJ/mol
reaction energy: 111 ± 3 kJ/mol

reactant: C[CH:2](C#[CH:1])[NH:3][PH:4]C
product: C[CH:2]=C=[CH2:1].C[P:4]=[NH:3]
bonds: broken C2–N3, P4–H5; formed C1–H5
barrier: 144 ± 2 kJ/mol
reaction energy: 74 ± 2 kJ/mol

reactant: CP[NH:2]C(C)C#[CH:1]
product: CP[NH+:2]1C(C)[C-]=[CH:1]1
bonds: formed C1–N2
barrier: 257 ± 2 kJ/mol
reaction energy: 245 ± 2 kJ/mol

reactant: C#C[CH:1]([CH3:2])[NH:3]PC
product: C#C[CH:1]=[CH2:2].CP[NH2:3]
bonds: broken C1–N3, C2–H4; formed N3–H4
barrier: 314 ± 2 kJ/mol
reaction energy: 72 ± 2 kJ/mol

reactant: CC(NP[CH3:3])[C:2]#[CH:1]
product: CC1NP[CH2:3][C:2]1=[CH2:1]
bonds: broken C3–H4; formed C1–H4, C2–C3
barrier: 324 ± 9 kJ/mol
reaction energy: -130 ± 2 kJ/mol

reactant: CP[NH:3]C(C)[C:2]#[CH:1]
product: CP[N:3]1C(C)[C:2]1=[CH2:1]
bonds: broken N3–H4; formed C1–H4, C2–N3
barrier: 357 ± 2 kJ/mol
reaction energy: 18 ± 2 kJ/mol

reactant: C#C[CH:1]([CH3:2])[NH:3]PC
product: C#C/[CH:1]=[N:3]\PC.[CH4:2]
bonds: broken C1–C2, N3–H4; formed C2–H4
barrier: 451 ± 2 kJ/mol
reaction energy: 72 ± 2 kJ/mol

reactant: C=[C:1]=[N:2]CC.C[CH2:3]/C=[CH:4]/CCl
product: C=[CH:1][N:2](CC)[CH:4](/C=[CH:3]/C)CCl
bonds: broken C3–H5; formed C1–H5, N2–C4
barrier: 180 ± 3 kJ/mol
reaction energy: -88 ± 3 kJ/mol

reactant: C=[C:1]=[N:2]CC.CC/[CH:3]=C/[CH2:4]Cl
product: C=[CH:1][N:2](CC)[CH:3](/C=[CH:4]\Cl)CC
bonds: broken C4–H5; formed C1–H5, N2–C3
barrier: 190 ± 3 kJ/mol
reaction energy: -80 ± 3 kJ/mol

reactant: C[NH2:6].C[O:3][O:2][CH2:1][S:4](C)(=O)=[O:5]
product: C[O:3][NH:6]C.C[S:4](=O)[OH:5].[CH2:1]=[O:2]
bonds: broken C1–S4, O2–O3, N6–H7; formed O3–N6, O5–H7
barrier: 110 ± 3 kJ/mol
reaction energy: -10 ± 3 kJ/mol

reactant: COOC[S:1](C)(=O)=[O:2].C[NH2:3]
product: COOC[S:1](C)(=O)([OH:2])[NH:3]C
bonds: broken N3–H4; formed S1–N3, O2–H4
barrier: 243 ± 3 kJ/mol
reaction energy: 212 ± 3 kJ/mol

reactant: CC(=[CH2:1])[CH2:2][CH2:3]C#[C:4]Cl
product: CC([CH2:1][C:4](Cl)=C=[CH2:3])=[CH2:2]
bonds: broken C2–C3; formed C1–C4
barrier: 129 ± 2 kJ/mol
reaction energy: -29 ± 2 kJ/mol

reactant: C[C:2](C[CH2:3]C#CCl)=[CH2:1]
product: C[C:2]1([CH3:1])C[CH:3]1C#CCl
bonds: broken C3–H4; formed C1–H4, C2–C3
barrier: 316 ± 9 kJ/mol
reaction energy: 16 ± 2 kJ/mol